Computed activation energies (gas phase, electronic energies; closed-shell steps only)

**C#C[C@]1(F)S[C@H](Br)C[C@H]1N**

| product | barrier (kcal/mol) | kind |
|---|---|---|
| C=C=C(F)SC(Br)CC=N | 55.1 ± 0.7 |  |
| N[C@@H]1C[C@@H](Br)SC1=C=CF | 65.4 ± 0.7 | [1,3] shift of a group |
| C#C[C@@]1(F)C=C[C@@H](Br)S1.N | 67.2 ± 0.7 | loss of ammonia |
| C=C=C(F)SC(Br)/C=C\N | 77.1 ± 0.7 |  |
| F[C@]12C=CN[C@@H]1C[C@@H](Br)S2 | 87.6 ± 2.1 |  |